Lowest calculated barriers found (electronic energies, gas phase; relative to separate molecules; products apart, ions in contact)

product, reaction energy, barrier (kJ/mol)

**NC[S-]**
C=N.[SH-]	28 ± 1	187 ± 1
N=C[S-].[H][H]	45 ± 1	234 ± 1
[CH2-]SN	163 ± 1	242 ± 1
[CH]N.[SH-]	143 ± 1	252 ± 1

---

**N#CCC[S-]**
C=CC#N.[SH-]	62 ± 1	160 ± 1
C=C.N#C[S-]	0 ± 1	247 ± 1
N#CC[CH-]S	180 ± 2	272 ± 2
N#C/C=C/[S-].[H][H]	68 ± 1	317 ± 2
C1CS1.[C-]#N	116 ± 1	324 ± 1
C=CS.[C-]#N	137 ± 1	329 ± 2

---

**CO[C@]1(C)NC[C@@H](C)CO1**
CC1=NCC(C)CO1.CO	40 ± 3	189 ± 3
CO/C(C)=N\CC(C)CO	31 ± 3	223 ± 3
C=C(OC)OCC(C)CN	92 ± 3	305 ± 3
CNCC(C)COC(C)=O	-42 ± 3	324 ± 3
C=C1NCC(C)CO1.CO	104 ± 3	325 ± 3
C=C(C)CNC(C)(O)OC	47 ± 3	357 ± 3
C=NC(C)(OC)OCCC	87 ± 3	470 ± 3

---

**C=C(NC=N)C(C=S)CC**
C=C1NC(N)SC=C1CC	-59 ± 3	88 ± 3
C=C(/N=C/N)C(C=S)CC	-11 ± 3	186 ± 3
C=C1N=CNSCC1CC	-11 ± 3	215 ± 3
C=C(NC=N)/C(=C/S)CC	-11 ± 3	258 ± 3
CCC(C=S)/C(C)=N\C=N	1 ± 3	281 ± 3
CCC(C=S)/C(C)=N/C=N	-5 ± 3	318 ± 3

---

**NCC1SC(O)=C1F**
NC/C=C(\F)C(O)=S	-68 ± 2	93 ± 2
N[C@H]1C[C@@]1(F)C(O)=S	-42 ± 2	214 ± 2
C=N.OC1SC=C1F	108 ± 2	250 ± 2
NCC(S)C(F)=C=O	21 ± 2	277 ± 2

---

**CC1=CC1N=N.O=CC(=O)C=O**
C=C1[C@H](N=N)[C@H]1C(O)(C=O)C=O	-134 ± 4	118 ± 4
C[C@]12OC(C=O)=CO[C@H]1[C@H]2N=N	-162 ± 4	127 ± 4

---

**N=C1CC=CN=C1O**
[NH2+]=C1CC=CN=C1[O-]	69 ± 2	77 ± 2
N=C1CC=CNC1=O	-48 ± 2	148 ± 2
N=C1C=CC=NC1O	41 ± 2	223 ± 3

---

**C[C@H]1OC[C@](O)(Cl)[C@@]1(C)O**
C[C@H]1OCC(=O)[C@@]1(C)O.Cl	36 ± 3	150 ± 3
CCOCC(O)(Cl)C(C)=O	25 ± 3	386 ± 3